Lowest calculated barriers found (gas phase, no zero-point energy; reactants and products apart; closed-shell steps only)

reaction, barrier, reaction energy (kcal/mol)
CC(C=N)C(=O)Cl>>C#N.C/C=C(/O)Cl,43 ± 1,26 ± 1
CC(C=N)C(=O)Cl>>CC(=C=O)C=N.Cl,47 ± 1,22 ± 1
CC(C=N)C(=O)Cl>>C/C(=C/N)C(=O)Cl,56 ± 1,-11 ± 1
CC(C=N)C(=O)Cl>>CC1C=NC1=O.Cl,64 ± 1,27 ± 1
CC(C=N)C(=O)Cl>>C/C(C=N)=C(/O)Cl,74 ± 1,12 ± 1
CC(C=N)C(=O)Cl>>C[C@H]1C=N[C@]1(O)Cl,83 ± 1,22 ± 1
CC(C=N)C(=O)Cl>>C[C@H]1C=N[C@@]1(O)Cl,84 ± 1,22 ± 1
FC(Cl)C1NN1.S=C(Cl)C1CS1>>F[C@H](Cl)[C@@H]1NN1C[C@@H](S)C(=S)Cl,51 ± 1,-17 ± 1
C[C@H]1C[C@@H](S)S1.ClC#CC1NN1>>C[C@H]1C[C@@H](S)N[C@H](C#CCl)NS1,87 ± 2,-52 ± 1